[1,3] hydrogen shift: 10 computed examples (gas phase, electronic energies; closed-shell steps only)

(barrier, reaction energy; kJ/mol)
C=C1CC(N)[SiH2]N1>>C=C1CC([NH3+])[SiH-]N1  231 ± 2  +186 ± 2
C=NC(/C=N/C)COC>>C=N/C(=C/NC)COC  269 ± 3  +2 ± 3
O=C(CS)C(S)Cl>>O/C(CS)=C(\S)Cl  279 ± 2  +21 ± 2
CC(=O)/C=C(/C)Cl>>C=C(O)/C=C(/C)Cl  281 ± 2  +39 ± 2
C#CC(C=O)/C=C/CN>>C#CC(C=O)/C=[C-]/C[NH3+]  284 ± 3  +275 ± 3
CCCC#CC(C)=O>>C=C(O)C#CCCC  286 ± 1  +43 ± 1
COC[C@]1(F)N=C(C)N[C@H]1C>>C=C1N[C@@H](C)[C@](F)(COC)N1  294 ± 3  +47 ± 3
O=C(Br)CS>>O/C(Br)=C/S  308 ± 2  +78 ± 1
C=CC(C=O)/C=C/C(F)F>>C=C/C(C=O)=C\CC(F)F  341 ± 3  -39 ± 3
CC(=O)C/C=C/C(C=O)C(C)C>>CC(=O)CC/C=C(/C=O)C(C)C  343 ± 2  -22 ± 2